Calculated reaction path (gas phase, no zero-point energy; machine-learned potential, ±0.6 kcal/mol)

CNOC(=C=O)C#N → C=N.N#CC(=O)C=O

12
reactant, positions in Å
C -0.809 1.499 -0.878
N -0.403 1.015 0.433
O 0.868 0.321 0.251
C 0.663 -1.028 0.408
C 0.661 -1.783 -0.691
O 0.707 -2.420 -1.654
C 0.451 -1.608 1.685
N 0.279 -2.063 2.738
H -1.105 0.650 -1.491
H -0.027 2.063 -1.389
H -1.683 2.132 -0.731
H -0.113 1.802 1.004

12
transition state, 26.8 kcal/mol above the reactant
C -0.723 1.327 -0.621
N -0.080 1.737 0.514
O 1.348 0.077 0.781
C 0.718 -0.960 0.532
C 0.398 -1.233 -0.838
O 0.571 -1.746 -1.866
C -0.108 -1.659 1.502
N -0.738 -2.262 2.264
H -0.502 0.134 -0.762
H -0.402 1.727 -1.585
H -1.805 1.277 -0.510
H 0.815 2.158 0.275

12
product, -35.1 kcal/mol relative to the reactant
C -1.315 1.570 -0.393
N -0.098 1.378 -0.098
O 2.317 -0.746 0.538
C 1.142 -0.983 0.393
C 0.489 -1.088 -0.974
O -0.591 -1.582 -1.119
C 0.247 -1.265 1.531
N -0.452 -1.482 2.427
H 1.115 -0.718 -1.796
H -1.818 2.533 -0.295
H -1.896 0.728 -0.765
H 0.349 2.232 0.241

Bond lengths, start to saddle to product (Å; atoms in order): C1–H9 1.09, 1.22, 3.62; N2–O3 1.46, 2.21, 3.28; C5–H9 3.11, 1.64, 1.10